Computed reactant, transition state and product (gas phase, electronic energies; machine-learned potential, ±0.5 kcal/mol)

CC1SSC1=S → CC1SC1=S=S ([1,4] shift of a group)

Reactant (Å):
C -0.781 0.920 -0.053
C -0.165 -0.450 -0.248
S 0.669 -0.676 -1.881
S 2.269 -1.037 -0.562
C 1.046 -0.714 0.623
S 1.173 -0.684 2.232
H -0.038 1.695 -0.230
H -1.145 1.004 0.971
H -1.614 1.065 -0.739
H -0.900 -1.243 -0.111

Transition state (Å), 36.1 kcal/mol above it:
C -0.750 0.950 0.075
C -0.237 -0.446 0.181
S 0.820 -0.753 -2.279
S 2.177 -0.955 -0.816
C 1.143 -0.751 0.459
S 0.958 -0.765 2.104
H 0.067 1.649 -0.084
H -1.295 1.227 0.977
H -1.438 1.005 -0.767
H -0.929 -1.279 0.150

Product (Å), at +22.3 kcal/mol:
C -0.789 0.953 0.260
C -0.272 -0.431 0.525
S 1.138 -0.812 -2.774
S 2.096 -1.003 -1.090
C 1.087 -0.785 0.169
S 1.006 -0.683 1.869
H 0.007 1.685 0.365
H -1.597 1.202 0.945
H -1.167 0.992 -0.761
H -0.996 -1.238 0.495

Bond lengths, start to saddle to product (Å; atoms in order): C2–S3 1.85, 2.70, 3.61; C2–S6 2.83, 2.29, 1.87


C=C1SONCC1C → C=C1C(C)CNS1=O ([1,2] shift of a group)

Reactant (Å):
C 1.848 1.136 0.142
C 0.783 0.533 0.680
S 0.833 -0.048 2.341
O -0.493 -1.064 2.296
N -0.415 -1.990 1.197
C -0.790 -1.271 -0.025
C -0.527 0.246 0.004
C -0.630 0.814 -1.401
H 1.806 1.547 -0.855
H 2.771 1.248 0.693
H 0.571 -2.238 1.150
H -0.232 -1.728 -0.844
H -1.853 -1.433 -0.211
H -1.308 0.692 0.625
H 0.150 0.409 -2.046
H -0.544 1.899 -1.397
H -1.595 0.553 -1.835

Transition state (Å), 21.8 kcal/mol above it:
C 1.865 1.105 0.101
C 0.797 0.528 0.668
S 0.895 0.015 2.348
O -0.448 -0.661 2.565
N -0.553 -2.199 1.039
C -0.742 -1.341 -0.113
C -0.518 0.190 0.025
C -0.679 0.833 -1.345
H 1.850 1.429 -0.928
H 2.776 1.266 0.663
H 0.444 -2.225 1.253
H -0.068 -1.698 -0.905
H -1.766 -1.471 -0.466
H -1.303 0.557 0.688
H 0.074 0.468 -2.044
H -0.591 1.916 -1.281
H -1.658 0.594 -1.755

Product (Å), at -35.0 kcal/mol:
C 1.840 1.194 0.175
C 0.803 0.442 0.521
S 0.806 -0.565 1.998
O -0.181 0.038 2.909
N 0.132 -1.762 1.040
C -0.841 -1.263 0.053
C -0.522 0.230 -0.158
C -0.549 0.654 -1.615
H 1.822 1.794 -0.724
H 2.734 1.225 0.782
H -0.159 -2.567 1.578
H -0.703 -1.816 -0.876
H -1.868 -1.397 0.389
H -1.255 0.812 0.405
H 0.221 0.132 -2.184
H -0.384 1.726 -1.715
H -1.518 0.427 -2.060

Bond lengths, start to saddle to product (Å; atoms in order): O4–N5 1.44, 2.17, 2.61; S3–N5 2.58, 2.95, 1.67


O=CC1PCC1=O → O=C=CP/C=C\O

Reactant (Å):
O -0.631 -2.005 0.880
C 0.392 -1.387 1.060
C 0.540 0.071 0.731
P -1.160 0.897 0.646
C -0.852 0.350 -1.135
C 0.615 0.300 -0.794
O 1.576 0.619 -1.438
H 1.292 -1.887 1.451
H 1.356 0.538 1.276
H -0.609 2.189 0.463
H -1.125 0.985 -1.971
H -1.278 -0.649 -1.228

Transition state (Å), 39.4 kcal/mol above it:
O -0.784 -1.864 0.520
C 0.231 -1.372 1.090
C 0.420 0.003 1.224
P -0.956 0.940 0.634
C -0.745 0.271 -1.194
C 0.576 0.618 -1.395
O 1.603 1.064 -1.613
H 1.024 -2.046 1.441
H 1.300 0.436 1.673
H -0.294 2.182 0.439
H -1.398 0.595 -2.001
H -0.861 -0.805 -0.878

Product (Å), at +10.2 kcal/mol:
O -0.222 -1.992 0.089
C 0.436 -1.297 1.046
C 0.306 0.006 1.322
P -0.897 1.146 0.598
C -0.827 0.760 -1.185
C 0.348 0.684 -1.779
O 1.408 0.605 -2.232
H 1.121 -1.930 1.594
H 0.911 0.398 2.128
H -0.057 2.280 0.625
H -1.722 0.727 -1.785
H -0.690 -1.366 -0.480

Changing bonds at start, saddle and product (Å; atoms numbered as listed): C3–C6 1.54, 2.69, 3.18; C5–H12 1.09, 1.13, 2.24; O1–H12 2.59, 1.75, 0.97